Computed reactions and their energies (gas phase, electronic energies; relative to separate molecules; ±0.04 eV)

# CC1(F)CN1S.OC1C=CCN1
→ C[C@]1(F)CN1S[C@H]1CCN[C@@H]1O: reaction energy -1.05 eV  (addition)